Lowest calculated barriers found (gas phase, electronic energies; relative to the pair in contact; products in contact; ±1.8 kJ/mol)

reaction, barrier, reaction energy (kJ/mol)
CC(=N)Cl.C[S-]>>CC#N.CS.[Cl-],18,-102
CC(=N)Cl.C[S-]>>CSC(C)=N.[Cl-],93,-87
CC(=N)Cl.C[S-]>>C=C([NH-])Cl.CS,95,92